Calculated barriers (electronic energies, gas phase; closed-shell steps only)

Start: Cc1ccc(C(=O)CC(=O)C2CC2)cc1
→ C=C(C)C(=O)CC(=O)c1ccc(C)cc1: activation energy 76.8 ± 2.1 kcal/mol
Start: O=C(CC(=O)[N+](=O)[O-])Oc1ccccc1
→ O=NOC(=O)CC(=O)Oc1ccccc1: activation energy 30.1 ± 1.1 kcal/mol  ([1,2] shift of a group)
→ C=C=O.O=NOC(=O)Oc1ccccc1: activation energy 50.0 ± 1.1 kcal/mol  (loss of ketene)
→ O=C1CC(=O)[N+](=O)O1.[O-]c1ccccc1: activation energy 80.6 ± 1.1 kcal/mol
Start: CP(C)C(=O)CC(=O)C(N)=O
→ CP(C)C(=O)CC(=O)C(=N)O: activation energy 51.0 ± 0.8 kcal/mol  ([1,3] hydrogen shift)
→ CP(C)C1(O)CC(=O)C(=N)O1: activation energy 53.1 ± 0.8 kcal/mol
→ CP(C)C(=O)CC1(O)OC1=N: activation energy 55.0 ± 0.8 kcal/mol
→ CP(C)/C(O)=C/C(=O)C(N)=O: activation energy 55.9 ± 0.8 kcal/mol  ([1,3] hydrogen shift)
→ CP(C)C(=O)CC1(O)NC1=O: activation energy 57.2 ± 0.8 kcal/mol
→ CP(C)C(=O)/C=C(\O)C(N)=O: activation energy 66.8 ± 0.8 kcal/mol  ([1,3] hydrogen shift)
Start: CC(=O)CC(=O)S(C)=O
→ CC(=O)C=C=O.CSO: activation energy 25.7 ± 0.6 kcal/mol
→ C/C(O)=C\C(=O)S(C)=O: activation energy 56.7 ± 0.7 kcal/mol  ([1,3] hydrogen shift)
→ C=C1CC(O)(S(C)=O)O1: activation energy 68.8 ± 0.7 kcal/mol
Start: COCC(=O)CC(=O)OC(F)(F)F
→ COC/C(O)=C/C(=O)OC(F)(F)F: activation energy 61.9 ± 0.9 kcal/mol  ([1,3] hydrogen shift)
→ C=C(O)CC(=O)OC(F)(F)F.C=O: activation energy 63.6 ± 0.9 kcal/mol  (loss of formaldehyde)
→ CO/C=C1/CC(O)(OC(F)(F)F)O1: activation energy 72.5 ± 0.9 kcal/mol
→ CO/C=C(/O)CC(=O)OC(F)(F)F: activation energy 72.5 ± 0.9 kcal/mol  ([1,3] hydrogen shift)
→ C=C(O)OC(F)(F)F.COC=C=O: activation energy 76.2 ± 0.9 kcal/mol
→ C.O=CC(=O)CC(=O)OC(F)(F)F: activation energy 88.1 ± 2.2 kcal/mol  (loss of methane)
Start: CN(C)C(=O)CC(=O)CO
→ CN(C)C1(O)CC(=O)CO1: activation energy 40.2 ± 0.7 kcal/mol
→ CNC.O=C1COC(=O)C1: activation energy 43.0 ± 0.7 kcal/mol  (loss of dimethylamine)
→ CN(C)C1(O)C/C(=C/O)O1: activation energy 50.0 ± 0.7 kcal/mol
→ CN(C)C(=O)CC1(O)CO1: activation energy 59.0 ± 0.7 kcal/mol
→ CN(C)C(=O)/C=C(/O)CO: activation energy 60.8 ± 0.7 kcal/mol  ([1,3] hydrogen shift)
→ CN(C)C(=O)C/C(O)=C\O: activation energy 71.0 ± 0.7 kcal/mol  ([1,3] hydrogen shift)
→ CN1CC(O)(CO)CC1=O: activation energy 76.5 ± 0.7 kcal/mol
→ C=O.CN(C)C(=O)CC=O: activation energy 110.8 ± 0.7 kcal/mol  (loss of formaldehyde)
Start: CSC(=O)CC(=O)C(N)=O
→ CSC(=O)CC(=O)C(=N)O: activation energy 50.8 ± 0.7 kcal/mol  ([1,3] hydrogen shift)
→ CSC1(O)CC(=O)C(=N)O1: activation energy 58.0 ± 0.7 kcal/mol
→ CS/C(O)=C/C(=O)C(N)=O: activation energy 58.2 ± 0.8 kcal/mol  ([1,3] hydrogen shift)
→ CSC1(O)CC(=O)C(=O)N1: activation energy 59.6 ± 0.7 kcal/mol
→ COC(=S)CC(=O)C(N)=O: activation energy 64.5 ± 0.7 kcal/mol  ([1,3] shift of a group)
Start: CS(=O)C(=O)CC(=O)Oc1ccccc1
→ CSO.O=C=CC(=O)Oc1ccccc1: activation energy 26.6 ± 1.1 kcal/mol
→ CS(=O)C(=O)C=C=O.O=C1C=CC=CC1: activation energy 57.1 ± 1.1 kcal/mol
→ C[s+]1oc(=O)cc1[O-].O=C1C=CC=CC1: activation energy 75.5 ± 1.1 kcal/mol
Start: Nc1ccc(C(=O)CC=O)cc1
→ C=C(O)c1ccc(N)cc1.[C-]#[O+]: activation energy 43.5 ± 0.8 kcal/mol  (loss of carbon monoxide)
→ Nc1ccc(C(=O)/C=C\O)cc1: activation energy 75.0 ± 0.9 kcal/mol
→ N=C1C=CC(C(=O)CC=O)=CC1: activation energy 81.2 ± 0.8 kcal/mol  (hydrogen shift)
→ NC1=CC2C(=O)CC(=O)C2=CC1: activation energy 85.3 ± 0.9 kcal/mol
→ O=CCC(=O)C1=C[C@H]2N[C@H]2C=C1: activation energy 88.9 ± 2.2 kcal/mol
Start: C=CCC(=O)CC(=O)C1CO1
→ O=C1C=C(C2CO2)OCCC1: activation energy 51.9 ± 0.5 kcal/mol
→ C=CC.O=C=CC(=O)C1CO1: activation energy 53.2 ± 0.5 kcal/mol  (loss of propene)
→ C=CCC(=O)CC(=O)CC=O: activation energy 58.1 ± 2.0 kcal/mol
→ C=CC[C@]1(O)CC(=O)[C@@]12CO2: activation energy 78.0 ± 0.5 kcal/mol
Start: O=C(Br)CC(=O)CF
→ C=C(Br)OC(=O)CF: activation energy 56.1 ± 0.6 kcal/mol  ([1,3] shift of a group)
→ O=C(Br)/C=C(/O)CF: activation energy 59.8 ± 0.6 kcal/mol  ([1,3] hydrogen shift)
→ O=C(Br)C/C(O)=C\F: activation energy 71.6 ± 0.6 kcal/mol  ([1,3] hydrogen shift)
→ O=C(CF)CBr.[C-]#[O+]: activation energy 86.3 ± 0.6 kcal/mol  (loss of carbon monoxide)
Start: COC(=O)CC(=O)S(C)(=O)=O
→ C=S1(=O)OC(O)(OC)CC1=O: activation energy 58.6 ± 0.8 kcal/mol
→ CO/C(O)=C/C(=O)S(C)(=O)=O: activation energy 59.0 ± 0.8 kcal/mol  ([1,3] hydrogen shift)
→ C=S1(=O)OC1(O)CC(=O)OC: activation energy 62.4 ± 0.8 kcal/mol
→ C=S(=O)(O)C(=O)CC(=O)OC: activation energy 63.1 ± 0.8 kcal/mol  ([1,3] hydrogen shift)
→ COC(=O)/C=C(/O)S(C)(=O)=O: activation energy 69.8 ± 0.8 kcal/mol  ([1,3] hydrogen shift)